Isomers by computed energy, kcal/mol (electronic energies, gas phase; best shapes found; ±0.6 kcal/mol)

| isomer | energy |
|---|---|
| C=C(N)c1c[nH]cn1 | 0.0 |
| C=C(N)c1cnc[nH]1 | 1.2 |
| CC(=N)C1=NCN=C1 | 12.2 |
| C=C(N)C1=NCN=C1 | 14.0 |
| C=C(N)C1=NCN[C]1 | 49.0 |

---

| isomer | energy |
|---|---|
| NC1C=C(Br)C(=O)O1 | 0.0 |
| NC(=O)/C(Br)=C\C=O | 6.7 |
| O=C1N[C@H]2O[C@H]2[C@@H]1Br | 13.5 |
| NC1OC=C(Br)C1=O | 15.9 |
| N=CC(O)C(Br)=C=O | 36.8 |
| N[C@H]1O[C@H]1C(Br)=C=O | 49.2 |